Easiest reactions found, calculated (electronic energies, gas phase; reactants and products apart)

CC[C@H](Cl)[C@@H](N)O

| product | reaction energy (kcal/mol) | barrier (kcal/mol) |
|---|---|---|
| CCC(Cl)C=O.N | 13.2 ± 0.5 | 40.4 ± 0.5 |
| C/C=C/C(N)O.Cl | 20.2 ± 0.5 | 57.4 ± 0.5 |
| CCC(Cl)C=N.O | 14.7 ± 0.5 | 57.6 ± 0.5 |
| CC/C=C(/N)O.Cl | 16.4 ± 0.5 | 61.6 ± 0.5 |
| C/C=C\C(N)O.Cl | 22.1 ± 0.5 | 65.9 ± 0.5 |
| CCCCl.NC=O | 2.1 ± 0.5 | 76.0 ± 0.5 |
| CCC(Cl)C(N)=O.[H][H] | 9.0 ± 0.5 | 83.0 ± 0.5 |


CC/C(=N/[SiH3])N(C)CS

| product | reaction energy (kcal/mol) | barrier (kcal/mol) |
|---|---|---|
| CC/C(=N/[SiH3])[NH+](C)C[S-] | 27.8 ± 0.6 | 39.9 ± 0.6 |
| C/C=C(\N[SiH3])N(C)CS | 2.0 ± 0.6 | 63.5 ± 0.6 |
| C=N/C(CC)=N\[SiH3].CS | 19.4 ± 0.6 | 86.3 ± 0.7 |


C/C=C(/CC)N(C)CC

| product | reaction energy (kcal/mol) | barrier (kcal/mol) |
|---|---|---|
| C=C.CCC(CC)=NC | 14.1 ± 0.6 | 52.2 ± 0.6 |


C/C=C(/C)C#CCBr

| product | reaction energy (kcal/mol) | barrier (kcal/mol) |
|---|---|---|
| C=CC(C)=C=CCBr | 0.5 ± 0.6 | 49.3 ± 0.6 |
| C=C=C(Br)/C(C)=C\C | 3.4 ± 0.6 | 54.0 ± 2.1 |
| CCC(C)=C=C=CBr | 11.0 ± 0.6 | 71.7 ± 0.6 |


BCC(F)C#C.C1=C2CN2CC1

| product | reaction energy (kcal/mol) | barrier (kcal/mol) |
|---|---|---|
| F[C@H]1CBC[C@@]12[C@@H]1CCN3C[C@@]132 | -74.2 ± 0.8 | 8.9 ± 0.9 |
| F[C@H]1CBC/C1=C1/[C@@H]2CCN1C2 | -87.2 ± 0.8 | 14.9 ± 0.8 |


O=C=C1[C@]23C=C[C@]12S3

| product | reaction energy (kcal/mol) | barrier (kcal/mol) |
|---|---|---|
| [O+]#CC1=C=CC=C1[S-] | -40.9 ± 2.1 | 16.5 ± 0.6 |
| O=C=C=C1C=C[C]S1 | -32.2 ± 2.1 | 24.0 ± 0.6 |
| O=C1C=CC23SC2=C13 | -20.6 ± 0.6 | 62.8 ± 2.1 |
| O=C1[C@]23C4=C[C@H]2[C@]13S4 | 46.6 ± 0.6 | 65.3 ± 2.1 |